Calculated reactions, lowest barriers found (gas phase, no zero-point energy; relative to separate molecules; products in contact)

Start: CNC.c1ccc(C2CO2)nc1
* C[NH2+]C.[O-]/C=C/c1ccccn1, Ea = 48 ± 2 kcal/mol; reaction energy -7 ± 1 kcal/mol
* CNC[C@@H]1C=CCN=C1[C@H]1CO1, Ea = 63 ± 1 kcal/mol; reaction energy 9 ± 1 kcal/mol  (addition)